Calculated reactions, lowest barriers found (gas phase, no zero-point energy; reactants and products apart)

CC[C@]1(OC)N=CC[C@H]1F
1. C=O.CCC1=NCCC1F; Ea = 48 ± 1 kcal/mol   reaction energy 11 ± 1 kcal/mol
2. C=C.COC1=NCCC1F; Ea = 56 ± 1 kcal/mol   reaction energy 19 ± 1 kcal/mol
3. CCC1=NC=CC1F.CO; Ea = 57 ± 1 kcal/mol   reaction energy 21 ± 1 kcal/mol
4. CCC1(OC)C=CC=N1.F; Ea = 62 ± 1 kcal/mol   reaction energy 11 ± 1 kcal/mol
5. CC.COC1=NC=CC1F; Ea = 74 ± 1 kcal/mol   reaction energy 19 ± 1 kcal/mol
6. CC[C@]1(OC)N[C]C[C@H]1F; Ea = 82 ± 1 kcal/mol   reaction energy 34 ± 1 kcal/mol

COCC(P)Cl.C[Si]1(F)CCS1
1. CO[Si@](C)(F)CCSC[C@@H](P)Cl; Ea = 52 ± 1 kcal/mol   reaction energy -34 ± 1 kcal/mol
2. CCS[Si@](C)(F)[C@](P)(Cl)COC; Ea = 66 ± 1 kcal/mol   reaction energy -18 ± 1 kcal/mol
3. CCCS[Si@](C)(F)OC[C@@H](P)Cl; Ea = 70 ± 1 kcal/mol   reaction energy -56 ± 1 kcal/mol
4. CO[Si@](C)(F)SCCC[C@H](P)Cl; Ea = 75 ± 2 kcal/mol   reaction energy -52 ± 1 kcal/mol

C/C=C(/NC)N(C)NCC
1. CC/C(=N/C)NC.CC=N; Ea = 40 ± 1 kcal/mol   reaction energy -13 ± 1 kcal/mol